[1,5] shift of a group: 6 computed examples (gas phase, electronic energies; closed-shell steps only)

(barrier; eV)
C/C(C=N)=C(\S)CCN → C=C(S)/C(C)=C\NCN: 2.90 ± 0.03
C/C(C=S)=C(\C)C(N)N → CC(=C/SN)/C(C)=C/N: 2.00 ± 0.03
C=C=N/C=N\OC → C=C(C)/N=C\N=O: 2.66 ± 0.02
CC(C#COC#CC=O)NN → CC(C#COC=C=C=O)NN: 3.13 ± 0.04
COC1(F)N=NC=CS1 → COC1C=NN=C(F)S1: 2.46 ± 0.03
CC(=O)/C=C(/C)C#N → CN=C=C(C)C=C=O: 3.67 ± 0.09